Calculated barriers (gas phase, electronic energies; closed-shell steps only)

From O=C=C=C=C(O)CC=O

| product | barrier (kcal/mol) | kind |
|---|---|---|
| O=C1C#C[C@]2(O)C[C@@H]2O1 | 29 ± 1 |  |
| O=C=C=C1C(=O)CC1O | 31 ± 1 |  |
| O=CCC(=O)C1=CC1=O | 47 ± 2 |  |
| O=CC#CC(=O)CC=O | 47 ± 1 | [1,5] hydrogen shift |
| O=C=C=CC(=O)CC=O | 51 ± 2 | [1,3] hydrogen shift |
| C=C(O)C#CC(=O)C=O | 54 ± 1 | [1,5] shift of a group |
| O=C1C#C[C@]2(O)C[C@H]1O2 | 57 ± 1 |  |

From CCC(ON)N(C)CC

| product | barrier (kcal/mol) | kind |
|---|---|---|
| C/C=C\ON.CCNC | 76 ± 1 |  |

From C=C(Cl)C(/C=C/O)[N+](=[SiH-])P

| product | barrier (kcal/mol) | kind |
|---|---|---|
| C=C(Cl)C(CC=O)[N+](=[SiH-])P | 67 ± 1 | [1,3] hydrogen shift |

From NC(O)(CO)CO

| product | barrier (kcal/mol) | kind |
|---|---|---|
| N.O=C(CO)CO | 37 ± 1 | loss of ammonia |
| N=C(CO)CO.O | 60 ± 1 | loss of water |
| N/C(=C\O)CO.O | 61 ± 1 | loss of water |
| NC1(CO)CO1.O | 73 ± 1 | loss of water |
| O.OCC1(O)CN1 | 82 ± 1 | loss of water |

From [SiH3]C1=C2SN=CCC12

| product | barrier (kcal/mol) | kind |
|---|---|---|
| [SiH3]C1=CCC=NS[C]1 | 20 ± 1 | ring opening |
| [NH+]#CCC1C([SiH3])=C1[S-] | 67 ± 1 |  |

From C/C=C1\C=C(Cl)C(OC)CC1

| product | barrier (kcal/mol) | kind |
|---|---|---|
| C/C=C1/CCC=C(Cl)C1.C=O | 52 ± 1 | loss of formaldehyde |
| CCC1=CC(Cl)=C(OC)CC1 | 71 ± 1 | [1,5] hydrogen shift |
| C=CC1=C[C@H](Cl)[C@@H](OC)CC1 | 79 ± 1 | [1,5] hydrogen shift |

From C/N=C(/C)N(C=N)/C=N/O

| product | barrier (kcal/mol) | kind |
|---|---|---|
| C#N.C/N=C(C)\N=C\NO | 37 ± 1 | loss of hydrogen cyanide |
| C/N=C(/C)N(C#N)C=N.O | 62 ± 1 | loss of water |
| C=N.C=N/C(C)=N/C=N/O | 65 ± 1 |  |

From NOC(CCF)=C(O)O

| product | barrier (kcal/mol) | kind |
|---|---|---|
| N.O=C(O)C(=O)CCF | 14 ± 1 | loss of ammonia |
| NOC(=C=O)CCF.O | 48 ± 1 | loss of water |
| C=CC(ON)=C(O)O.F | 59 ± 1 | loss of hydrogen fluoride |
| C=C(ON)C(=O)O.CF | 74 ± 1 | loss of fluoromethane |